Lowest calculated barriers found (gas phase, no zero-point energy; products apart; from a machine-learned potential, ±0.7 kcal/mol)

**C=C1CCC1N(C)C=C=O**
  C/N=C\C(=O)CC1=CCC1   barrier 36.5 kcal/mol   energy change -13.3 kcal/mol
  CN1CC(=O)CC2=CCC21   barrier 43.0 kcal/mol   energy change -26.4 kcal/mol
  C=C1C[C@]2([O-])C=[N+](C)[C@H]1C2   barrier 63.6 kcal/mol   energy change +1.2 kcal/mol
  C#CO.C=NC1CCC1=C   barrier 66.7 kcal/mol   energy change +41.9 kcal/mol